Loss of acetylene, calculated (electronic energies, gas phase; products apart; closed-shell steps only)

(reaction energy, barrier; kJ/mol)
- C#CC(/C=C(/C)S)NC → C#C.CN/C=C\C(C)=S: +22 ± 3, 158 ± 3
- C=CSC#CC → C#C.CC=C=S: +116 ± 2, 239 ± 2
- C#CC1(N=C)C=CCP1 → C#C.C=NC1=[PH]=CC=C1: +73 ± 3, 244 ± 3
- C=CC(O)/C=C\C(=O)C(=O)OC → C#C.COC(=O)C(=O)C/C=C/O: +154 ± 2, 284 ± 2
- C=CC(N)C(=C)OC → C#C.CO/C(C)=C\N: +156 ± 2, 290 ± 2
- C=CC(N)/C=C/C(=C)F → C#C.C=C(F)C/C=C/N: +161 ± 3, 304 ± 3
- C=CC(O)C=C(C)C → C#C.CC(C)/C=C\O: +155 ± 1, 317 ± 1
- C#CC(O)/C=C/C=O → C#C.O=C/C=C/C=O: +56 ± 1, 319 ± 1
- C=CC1OCN(C)N(C)C1=C → C#C.CC1=COCN(C)N1C: +156 ± 3, 321 ± 3
- C#CC(O)/C=C/C(=O)Oc1ccccc1 → C#C.O=C/C=C/C(=O)Oc1ccccc1: +58 ± 3, 334 ± 3
- C#CCC=C(C)C → C#C.C=CC(=C)C: +101 ± 1, 366 ± 1
- C#CC(O)/C=C/C=O → C#C.O=C=C/C=C\O: +87 ± 1, 374 ± 1